Isomers, calculated energies in kcal/mol (gas phase, no zero-point energy; best shapes found; machine-learned potential, ±0.5 kcal/mol)

| isomer | energy |
|---|---|
| CC(=O)C1PS1 | 0 |
| C=C(O)C1PS1 | 11 |
| C=C(O)C=[PH]=S | 17 |
| C[C@@]1(O)[C@H]2SP21 | 18 |
| C=C(O)C(P)=S | 23 |

| isomer | energy |
|---|---|
| C/N=C(\C[SiH2]C)C(C)O | 0 |
| CN/C(C[SiH2]C)=C(\C)O | 8 |
| CN[C@@]1(C[SiH2]C)O[C@H]1C | 17 |